Lowest calculated barriers found (gas phase, no zero-point energy; products apart; closed-shell steps only; from a machine-learned potential)

C[C@H]1C[C@@H]2OC[C@]12C

| product | barrier (kJ/mol) | reaction energy (kJ/mol) | kind |
|---|---|---|---|
| C[C@H]1C=C[C@]1(C)CO | 262 ± 1 | -24 ± 1 |  |
| C=O.CC1=CCC1C | 271 ± 1 | +50 ± 1 | retro-[2+2] cycloaddition |

CO/C(CN)=C(\N)Cl

| product | barrier (kJ/mol) | reaction energy (kJ/mol) | kind |
|---|---|---|---|
| COC(=C=N)CN.Cl | 178 ± 2 | +110 ± 2 | loss of hydrogen chloride |
| C=C(OC)C(=N)Cl.N | 279 ± 2 | +17 ± 2 | loss of ammonia |
| C=C(OC)C(N)(N)Cl | 286 ± 9 | -41 ± 2 | [1,3] shift of a group |
| CO/C(=C\N)C(N)Cl | 299 ± 2 | -24 ± 2 | [1,3] hydrogen shift |

CN(/C=C/CCl)/N=C/N

| product | barrier (kJ/mol) | reaction energy (kJ/mol) | kind |
|---|---|---|---|
| CN(/C=C/CCl)NC=N | 201 ± 3 | +16 ± 3 | [1,3] hydrogen shift |
| C[NH+](/C=C/CCl)/N=[C-]/N | 223 ± 3 | +202 ± 3 | [1,3] hydrogen shift |

C=C1B[C@](C)(O)[C@@]1(C)N

| product | barrier (kJ/mol) | reaction energy (kJ/mol) | kind |
|---|---|---|---|
| C=C(BC(C)=O)C(C)N | 297 ± 3 | -74 ± 3 |  |